Loss of hydrogen, calculated barrier and reaction energy (electronic energies, gas phase; relative to separate molecules; products apart, ions in contact; closed-shell steps only; from a machine-learned potential, ±0.5 kcal/mol)

(barrier, reaction energy; kcal/mol)
- BC[SiH2]C=O.FCNS → C=[NH+][S-].O=C[SiH2]CBF.[H][H]: 6, -11
- CP1CCOC2([BH2-][NH2+]2)C1 → CP1CCOC2(BN2)C1.[H][H]: 50, 31
- CNC1=C(S)CC1 → C/N=C1\CCC1=S.[H][H]: 58, 30
- C/C(ON)=C(\P)Cl → C=C(ON)C(=P)Cl.[H][H]: 59, 37
- C/C(O)=C(\O)C(C)(C)C → C=C(O)C(=O)C(C)(C)C.[H][H]: 62, 16
- N/N=C(/O)S → N=NC(O)=S.[H][H]: 63, 37
- CC(C)C/C(N)=C\S → CC(C)/C=C(/N)C=S.[H][H]: 64, 31
- C=C(Cl)CC(C)[SiH3] → CC1CC(Cl)=C[SiH2]1.[H][H]: 77, 9
- CON([SiH3])C(C)(C)F → CON1[SiH2]CC1(C)F.[H][H]: 78, 26
- CC(O)C[NH3+] → CC(O)C=[NH2+].[H][H]: 86, 33
- CCN(CC)[SiH2]Cl → CCN1[C@@H](C)[Si@H]1Cl.[H][H]: 92, 50
- CNCNCCl → CN/C=N/CCl.[H][H]: 94, 22